Computed reactions, easiest found (electronic energies, gas phase; reactants and products apart; closed-shell steps only; ±0.7 kcal/mol)

# CC1=C(C)C(=C=CF)SCO1
  C=S.CC(=O)C(C)=C=C=CF   Ea = 49.2 kcal/mol, ΔE +34.4 kcal/mol  (retro-[4+2] cycloaddition)

---

# CC1=CB1.FC1[C-]2[S+]3NC213
  CC1=CB[S+]1[C-]1C(=N)C1F   Ea = 9.7 kcal/mol, ΔE -55.1 kcal/mol

---

# C#CC/C(=C/C)SCCN
  C#CC/C(=C/C)SC=C.N   Ea = 67.7 kcal/mol, ΔE +14.7 kcal/mol  (loss of ammonia)
  C#CCC(=S)C=C.CCN   Ea = 70.7 kcal/mol, ΔE +20.9 kcal/mol
  CC1C=CC=C1SCCN   Ea = 71.0 kcal/mol, ΔE -33.1 kcal/mol
  C#CC/C(=C/C)SC.C=N   Ea = 107.7 kcal/mol, ΔE +23.1 kcal/mol

---

# C[C@](F)(C#CF)[C@]1(O)NC[SiH2]1
  CC(F)(C#CF)C(=O)[SiH2]CN   Ea = 36.1 kcal/mol, ΔE -8.0 kcal/mol

---

# C=C(O)C(C)(F)CCC
  CCCC1(C)CC1=O.F   Ea = 46.0 kcal/mol, ΔE +28.0 kcal/mol  (loss of hydrogen fluoride)
  CCCC(C)(F)C(C)=O   Ea = 58.3 kcal/mol, ΔE -12.6 kcal/mol  ([1,3] hydrogen shift)
  C=C(O)C(=C)CCC.F   Ea = 60.7 kcal/mol, ΔE +14.2 kcal/mol  (loss of hydrogen fluoride)
  C/C(O)=C(/C)F.C=CC   Ea = 61.4 kcal/mol, ΔE +27.7 kcal/mol  (loss of propene)
  CCC[C@]1(F)C[C@]1(C)O   Ea = 82.3 kcal/mol, ΔE +13.2 kcal/mol
  C#CC(C)(F)CCC.O   Ea = 83.9 kcal/mol, ΔE +31.5 kcal/mol  (loss of water)